Calculated reactions, lowest barriers found (gas phase, electronic energies; machine-learned potential)

reaction, barrier, reaction energy (kcal/mol)
C=C1OC1(C)CCl>>CC1(CCl)CC1=O  28.8 ± 2.1  -6.1 ± 0.5
C=C1OC1(C)CCl>>C=C(O)C(=C)CCl  51.1 ± 0.5  -19.1 ± 0.5
C=C1OC1(C)CCl>>C=C(O)/C(C)=C\Cl  54.8 ± 0.5  -18.8 ± 0.5
C=C1OC1(C)CCl>>C=C(C)OC(=C)Cl  72.8 ± 0.5  -8.0 ± 0.5